Calculated reaction energies (gas phase, electronic energies; reactants and products apart; closed-shell steps only; from a machine-learned potential, ±0.6 kcal/mol)

{"reactant": "B[C@]1(F)O[C@@]1(C)SC#N", "reactions_kcal_mol": [{"product": "BC(F)(N=C=S)C(C)=O", "reaction_energy": -22.1}, {"product": "BC1(F)OC1=C.N=C=S", "reaction_energy": 24.1}]}


{"reactant": "C[C@H](S)[C@@]1(C)NC1(C)C", "reactions_kcal_mol": [{"product": "C/C(=N\\C(C)C)C(C)S", "reaction_energy": -10.8}]}


{"reactant": "CSC(=N)N=O.NCNO", "reactions_kcal_mol": [{"product": "CSC(=N)N(O)NCNO", "reaction_energy": -9.0, "type": "addition"}]}